Easiest reactions found, calculated (electronic energies, gas phase; relative to separate molecules; products apart, ions in contact; closed-shell steps only)

Reactions of C=N/C(C)=C/NC(C)C

| product | reaction energy (kcal/mol) | barrier (kcal/mol) | kind |
|---|---|---|---|
| CC1=NCC1NC(C)C | +3.5 ± 0.6 | 30.4 ± 0.6 | ring closure (ring of 4) |
| C=CC.C=NC(C)C=N | +21.2 ± 0.6 | 59.4 ± 0.7 | loss of propene |
| C=C(/C=[NH+]/C(C)C)[N-]C | +23.8 ± 2.1 | 59.4 ± 0.6 | [1,4] hydrogen shift |
| C=NC(C)/C=N/C(C)C | -2.5 ± 0.6 | 66.2 ± 0.7 | [1,3] hydrogen shift |
| C=NC(=C)C=N.CCC | +16.5 ± 0.6 | 68.2 ± 2.1 |  |

Reactions of CC(O)(F)CP.O=C1C(F)=C1Cl

| product | reaction energy (kcal/mol) | barrier (kcal/mol) | kind |
|---|---|---|---|
| C[C@](O)(F)CP[C@H](F)C(Cl)=C=O | -45.3 ± 0.8 | 29.5 ± 0.9 |  |
| C[C@](O)(F)CPO[C@H]1C(F)=C1Cl | -15.6 ± 0.8 | 60.6 ± 0.8 | addition |
| C[C@](O)(F)[C@H](P)[C@H](Cl)C(F)=C=O | -32.7 ± 0.8 | 62.9 ± 0.8 |  |
| C[C@](O)(F)[C@H](P)[C@@H](F)C(Cl)=C=O | -40.7 ± 0.8 | 64.7 ± 0.8 |  |

Reactions of CNS[BH2-]C(=[NH2+])C(C)O

| product | reaction energy (kcal/mol) | barrier (kcal/mol) | kind |
|---|---|---|---|
| CNS[BH2-]/C([NH3+])=C(\C)O | +12.7 ± 0.6 | 67.2 ± 0.6 |  |
| CN[BH-](S)C(=[NH2+])C(C)O | -25.9 ± 0.6 | 70.8 ± 0.6 |  |
| C=CC(=[NH2+])[BH2-]SNC.O | +19.8 ± 0.6 | 70.9 ± 0.6 | loss of water |
| C.CN[S+]1[BH2-]C(=N)C1O | +29.8 ± 0.6 | 83.3 ± 0.6 | loss of methane |

Reactions of C=C(CC)/C(C)=C/NC

| product | reaction energy (kcal/mol) | barrier (kcal/mol) | kind |
|---|---|---|---|
| C=C(CC)C(C)/C=N/C | -0.5 ± 0.6 | 67.6 ± 0.6 | [1,3] hydrogen shift |
| C=C1CC[C@H](NC)[C@H]1C | -9.1 ± 0.6 | 104.0 ± 2.1 |  |

Reactions of Cc1csc(C(C)C)n1

| product | reaction energy (kcal/mol) | barrier (kcal/mol) | kind |
|---|---|---|---|
| CC(C)=C=N/C(C)=C\S | +47.3 ± 0.7 | 75.1 ± 0.7 |  |
| CC1=CSC(=C(C)C)N1 | +21.4 ± 0.6 | 79.8 ± 0.6 | [1,3] hydrogen shift |
| CC1=N[C@]2(C[C@H]2C)SC1 | +28.8 ± 0.6 | 85.2 ± 0.6 |  |
| CC1=N[C@]2(C[C@@H]2C)SC1 | +28.4 ± 0.6 | 85.5 ± 0.6 |  |
| C=C(C=S)/N=C/C(C)C | +42.0 ± 0.6 | 95.7 ± 0.6 |  |

Reactions of C=C(C)CP(=O)(O)O

| product | reaction energy (kcal/mol) | barrier (kcal/mol) | kind |
|---|---|---|---|
| C=C(C)C.O=P(=O)O | +42.2 ± 0.6 | 35.2 ± 0.6 |  |
| C=C(C)CP(=O)([O-])[OH2+] | +32.9 ± 0.6 | 46.8 ± 0.6 | [1,3] hydrogen shift |
| CC1COP(=O)(O)C1 | -3.3 ± 0.6 | 71.5 ± 0.6 |  |
| C=C(C)COP(O)O | +34.4 ± 0.6 | 73.2 ± 0.6 | [2,3] sigmatropic shift |
| C[C@H]1C[C@@H]1P(=O)(O)O | +6.4 ± 0.6 | 77.8 ± 0.6 |  |

Reactions of CC(=O)CC(Cl)CC[O-]

| product | reaction energy (kcal/mol) | barrier (kcal/mol) | kind |
|---|---|---|---|
| CC(=O)CC1CCO1.[Cl-] | -21.9 ± 0.6 | 12.3 ± 0.6 | loss of chloride |
| C=CCC(C)=O.C=O.[Cl-] | -14.2 ± 0.6 | 15.7 ± 0.6 |  |
| CC(=O)C[C-](Cl)CCO | +14.2 ± 0.6 | 17.1 ± 0.6 | [1,4] hydrogen shift |
| CC(=O)C/C=C/CO.[Cl-] | -29.5 ± 0.6 | 36.4 ± 0.6 | loss of chloride |

Reactions of ON1COC(O)(Br)S1

| product | reaction energy (kcal/mol) | barrier (kcal/mol) | kind |
|---|---|---|---|
| Br.O=C1OCN(O)S1 | -7.3 ± 0.6 | 14.2 ± 0.6 | loss of hydrogen bromide |
| O=C(Br)SN(O)CO | -6.8 ± 0.6 | 42.6 ± 0.6 |  |
| OC(=S)OCN(O)Br | +6.4 ± 0.6 | 46.5 ± 0.6 |  |
| O.OC1(Br)OC=NS1 | -32.3 ± 0.6 | 50.3 ± 2.1 | loss of water |

Reactions of C=C1N=CC(N)(Cl)/C(=C\N)S1

| product | reaction energy (kcal/mol) | barrier (kcal/mol) | kind |
|---|---|---|---|
| C=C1N=CC(N)=C(C=[NH2+])S1.[Cl-] | -6.5 ± 0.8 | 7.2 ± 0.8 | dissociation |
| C=c1ncc(=N)/c(=C\N)s1.Cl | +4.1 ± 0.8 | 17.5 ± 0.9 | loss of hydrogen chloride |
| C[C@]12N=C[C@](N)(Cl)[C@@]1(C=N)S2 | -2.0 ± 0.8 | 58.4 ± 0.8 |  |
| CC1=[S+]/C(=C/N)C(=N)C=N1.[Cl-] | +16.1 ± 0.8 | 62.9 ± 0.8 | loss of chloride |
| C=C1N[C@H]2[C@@](C=N)(S1)[C@@]2(N)Cl | +13.8 ± 0.8 | 67.6 ± 0.8 |  |
| C=NC(=C)S/C(C=N)=C(/N)Cl | +13.7 ± 0.8 | 70.2 ± 0.8 |  |
| C=C/N=C\C(N)(Cl)C(=S)C=N | +27.4 ± 0.8 | 82.7 ± 0.8 |  |

Reactions of CP(C)CP(=O)(O)O

| product | reaction energy (kcal/mol) | barrier (kcal/mol) | kind |
|---|---|---|---|
| CP(C)CP(=O)([O-])[OH2+] | +31.5 ± 0.6 | 45.7 ± 0.6 | [1,3] hydrogen shift |
| CP(C)C=P(O)(O)O | +32.8 ± 0.6 | 59.5 ± 0.6 | [1,3] hydrogen shift |
| CP1CP(O)(O)(O)C1 | +39.1 ± 0.6 | 60.2 ± 0.6 |  |
| CP(C)C.O=P(=O)O | +43.4 ± 0.6 | 67.9 ± 0.6 |  |

Reactions of [O-]CCC(Cl)C(F)F

| product | reaction energy (kcal/mol) | barrier (kcal/mol) | kind |
|---|---|---|---|
| OCCC=C(F)F.[Cl-] | -24.8 ± 0.6 | 10.5 ± 0.6 | loss of chloride |
| OCC[C-](Cl)C(F)F | +6.5 ± 0.6 | 12.7 ± 0.6 | [1,4] hydrogen shift |
| FC(F)C1CCO1.[Cl-] | -17.6 ± 0.6 | 15.8 ± 0.6 | loss of chloride |
| C=CC(F)F.C=O.[Cl-] | -15.5 ± 0.6 | 17.2 ± 0.6 |  |
| F[C@H]1OCC[C@H]1Cl.[F-] | -16.8 ± 0.6 | 26.6 ± 0.6 | loss of fluoride |
| OC/C=C/C(F)F.[Cl-] | -34.8 ± 0.6 | 40.1 ± 0.6 | loss of chloride |
| OC[CH-]C(Cl)C(F)F | +23.5 ± 0.6 | 40.5 ± 0.6 | [1,3] hydrogen shift |
| O[CH-]CC(Cl)C(F)F | +34.6 ± 0.6 | 58.6 ± 0.6 | [1,2] hydrogen shift |

Reactions of CCCC(=C=O)C=C=C=C=O

| product | reaction energy (kcal/mol) | barrier (kcal/mol) | kind |
|---|---|---|---|
| CCCC1=CC#CC(=O)C1=O | +7.5 ± 0.5 | 33.5 ± 0.4 | ring closure (ring of 6) |
| CCCC1=CC2=C=C2OC1=O | +27.6 ± 0.4 | 48.5 ± 0.5 |  |